Loss of methylamine, calculated barrier (gas phase, no zero-point energy; closed-shell steps only)

barrier in kcal/mol
- CCC1(NC)CCC=N1 → CCC1=NC=CC1.CN: 46.5 ± 0.6
- CNN(C)CS → C=NCS.CN: 70.9 ± 0.4
- CNCCC[SiH3] → CN.[SiH3]C1CC1: 97.6 ± 2.0
- CNCCC[SiH3] → C1C[SiH2]C1.CN: 90.2 ± 2.0
- CCC1(NC)CCC=N1 → C/C=C1\CCC=N1.CN: 76.9 ± 0.6
- C=CC(O)(C=C)NC → C=CC(=O)C=C.CN: 39.2 ± 0.6